Calculated reactions (gas phase, no zero-point energy; relative to separate molecules; from a machine-learned potential, ±3 kJ/mol)

CN1CC[SiH2]1.CP(C)C=C=O
  CN1CC[Si@@H]1[C@H](C=O)P(C)C   Ea = 78 kJ/mol
  CN1CCC(=O)C(P(C)C)[SiH2]1   Ea = 114 kJ/mol

C=CC(=S)ON.OC1(F)NS1
  NO/C(S)=C/COC1(F)NS1   Ea = 123 kJ/mol
  C[C@@H](O[C@@]1(F)NS1)C(=S)ON   Ea = 200 kJ/mol
  C[C@@H](O[C@]1(F)NS1)C(=S)ON   Ea = 211 kJ/mol
  NOC(=S)CCOC1(F)NS1   Ea = 213 kJ/mol

C=C=C1OC(=C)P1.CSC(C)=C=N
  C=C=C1O[C@@](C)([C@@](C)(C#N)SC)P1   Ea = 92 kJ/mol
  C=C=C1OC(C)(C(=N)C(=C)SC)P1   Ea = 172 kJ/mol